Calculated reactions (electronic energies, gas phase; closed-shell steps only; ±3 kJ/mol)

reaction, barrier (kJ/mol)
C=NC[C@](C)(O)[C@](C)(N)OC -> CO[C@@](C)(N)[C@]1(C)CNCO1 | 209
C=NC[C@](C)(O)[C@](C)(N)OC -> CO[C@@]1(C)NCNC[C@]1(C)O | 228
C=NC[C@](C)(O)[C@](C)(N)OC -> C=NCC(C)(O)C(C)=N.CO | 245
C=NC[C@](C)(O)[C@](C)(N)OC -> C=NCC(C)(O)C(=C)N.CO | 252
C=NC[C@](C)(O)[C@](C)(N)OC -> C=N/C=C(/C)O.CO[C-](C)[NH3+] | 343
COCC(C)=C=C1C=CC=[NH+]1 -> C=O.CC#CC1(C)C=CC=[NH+]1 | 325